Computed reactions and their energies (gas phase, electronic energies; products apart, ions in contact; closed-shell steps only)

reaction, reaction energy (eV)
C/C=C([SiH3])/C(F)=C/N>>C[C@H]1C([SiH3])=C(F)[C@@H]1N,0.31 ± 0.02
C/C=C([SiH3])/C(F)=C/N>>CC=C=C=CN.F[SiH3],0.06 ± 0.02
C/C=C([SiH3])/C(F)=C/N>>C[C@H]1[C@@]2(F)[C@H](N)[C@@]12[SiH3],1.28 ± 0.02
C/C=C([SiH3])/C(F)=C/N>>C/C=C(\[SiH3])C(F)[C]N,1.30 ± 0.02
CCSN>>CC=S.N,0.40 ± 0.01
CCSN>>C=C.NS,1.22 ± 0.01
CCSN>>CSCN,-0.12 ± 0.01
CC[C@H]1C[C@@]12CCCS2>>CCC/C=C1\CCCS1,-0.42 ± 0.03
C=CSCCOC>>C=COC.CC=S,0.74 ± 0.02
C=CSCCOC>>C=C.COCC=S,1.14 ± 0.02
C=CSCCOC>>C#C.COCCS,1.65 ± 0.02
COCN1C=CCC1=O>>COC[N+]1=CCC=C1[O-],1.42 ± 0.03
COCN1C=CCC1=O>>COC/N=C/C=C\C=O,1.45 ± 0.03
COCN1C=CCC1=O>>COCn1cccc1O,0.40 ± 0.03
COCN1C=CCC1=O>>C=O.CC1C=NC(=O)C1,0.64 ± 0.03
COCN1C=CCC1=O>>O=C1CCC2COCN12,-0.55 ± 0.03
C=C1NC(=O)CC([SiH3])=C1C>>C=C1N=C(O)CC([SiH3])=C1C,0.41 ± 0.03
C=C1NC(=O)CC([SiH3])=C1C>>Cc1[nH]c(=O)cc([SiH3])c1C,-0.49 ± 0.03
C=C1NC(=O)CC([SiH3])=C1C>>CC1=NC(=O)CC([SiH3])=C1C,0.37 ± 0.03
C=C1NC(=O)CC([SiH3])=C1C>>C=C1NC(=O)C[C@H]2[SiH2][C@@]12C,0.63 ± 0.03
C=C1NC(=O)CC([SiH3])=C1C>>C=C([SiH3])C(C)C(=C)N=C=O,0.92 ± 0.03
C=C1NC(=O)CC([SiH3])=C1C>>C=C(N=C=O)/C(C)=C(\C)[SiH3],0.92 ± 0.03
CC1=NCCCC1(N)O>>CC1=NCCCC1=O.N,0.28 ± 0.03
CC1=NCCCC1(N)O>>CC1=NCCCC1=N.O,0.41 ± 0.03
CC1=NCCCC1(N)O>>CC1=C(N)CCC=N1.O,0.54 ± 0.03
CC1=NCCCC1(N)O>>C[C@]12NCCC[C@@]1(O)N2,0.72 ± 0.03
CC1=NCCCC1(N)O>>CCC/N=C(/C)C(N)=O,-0.13 ± 0.03
COC(C)(N)OCCl>>C=O.COC(C)=[NH2+].[Cl-],0.28 ± 0.02
COC(C)(N)OCCl>>CC(=N)OCCl.CO,0.49 ± 0.02
COC(C)(N)OCCl>>C=C(N)OCCl.CO,1.10 ± 0.02
COC(C)(N)OCCl>>C.COC(=N)OCCl,0.47 ± 0.02